Loss of water, calculated barrier and reaction energy (gas phase, electronic energies; products apart; closed-shell steps only)

(barrier, reaction energy; kJ/mol)
OC(O)(CCF)C(F)F>>O.O/C(=C\CF)C(F)F  302 ± 3  83 ± 3
CC(O)(O)C(=O)O>>CC1(O)OC1=O.O  166 ± 1  161 ± 1
CC(O)(O)C1CCC1>>CC(O)=C1CCC1.O  289 ± 1  84 ± 1
OCCCC(O)O>>O.O/C=C\CCO  301 ± 1  64 ± 1
CS(=O)(=O)C(O)(O)CO>>CS(=O)(=O)C(=O)CO.O  192 ± 3  70 ± 3
N#CCC(O)(O)c1ccc(N)cc1>>N#CCC(=O)c1ccc(N)cc1.O  189 ± 4  28 ± 4
CN(C)C(O)(O)CC(F)F>>CN(C)C(=O)CC(F)F.O  170 ± 3  -22 ± 3
O=C(O)CC(O)(O)COC(F)(F)F>>O.O=C1CC(O)(COC(F)(F)F)O1  257 ± 4  104 ± 4
CC(=O)OCC(O)(O)S>>CC(=O)OCC(=O)S.O  174 ± 3  16 ± 3
N#CCCC(O)(O)Cl>>N#CC/C=C(\O)Cl.O  323 ± 2  95 ± 2